Isomers by computed energy, eV (electronic energies, gas phase; best shapes found; ±0.02 eV)

isomer,energy
CC(C#N)P(C)C,0.00
CC=C=NP(C)C,0.92
CC(=C=N)P(C)C,1.07
CP(C)C1CC1=N,1.69

isomer,energy
NC1(O)COCP1,0.00
N/C(CO)=P/CO,0.34
N=C(CO)PCO,0.43
NC1(CO)OCP1,0.59

isomer,energy
CSCC([SiH3])C#N,0.00
CSCC=C=N[SiH3],0.42
CSCC([SiH3])=C=N,0.80
CSCC1[SiH2]C1=N,1.69

isomer,energy
CC(F)(C#CON)SC=O,0.00
CC(F)=C=C(ON)OC=S,0.03
CC(F)=C=C1O[NH2+]C([S-])O1,0.65

isomer,energy
C=NCN[C@@H]1CP[C@H]1C(=C)C,0.00
C=NC/N=C/C(PC)C(=C)C,0.00
C=NC/N=C\C(PC)C(=C)C,0.10
C=NC[NH2+]C1CP/C1=C(/[CH2-])C,2.23

isomer,energy
C=C1CC[C@@H]2CCC=C1[C@@H]2Cl,0.00
C=C1CC[C@@H]2C[C@H]3C[C@]13[C@@H]2Cl,0.23
C=CCCC(=C)/C(C=C)=C\Cl,0.86